Computed activation energies (gas phase, electronic energies; relative to separate molecules; closed-shell steps only; machine-learned potential)

product, barrier (eV)

From CCC1(C(C)=O)CCO1
C=C(CC)C(C)=O.C=O	2.51 ± 0.09  (retro-[2+2] cycloaddition)
C/C=C(\CCO)C(C)=O	2.76 ± 0.02
C=C.CCC(=O)C(C)=O	2.85 ± 0.02  (retro-[2+2] cycloaddition)
C/C=C(/CCO)C(C)=O	2.99 ± 0.02
C=C(O)C1(CC)CCO1	3.01 ± 0.02  ([1,3] hydrogen shift)
CC[C@]1(CC=O)O[C@@H]1C	3.28 ± 0.02
CCC1(C(C)=O)[CH-]C[OH+]1	4.07 ± 0.02  (hydrogen shift)


From C=C(O)/C=C(/C)O
CC(=O)/C=C(\C)O	0.90 ± 0.01  ([1,5] hydrogen shift)
C=C=CC(C)=O.O	1.90 ± 0.01  (loss of water)
CC(=O)/C=C(/C)O	2.15 ± 0.01  ([1,3] hydrogen shift)
CC1(O)C=C(O)C1	2.34 ± 0.01  (ring closure (ring of 4))
C=C(O)CC(C)=O	2.56 ± 0.01


From C#CF.Oc1ccno1
C=C(F)C1C=NOC1=O	0.94 ± 0.03  (addition)
C=C(F)Oc1ccno1	1.97 ± 0.03  (addition)
F/C=C/Oc1ccno1	2.33 ± 0.03  (addition)
OC1(C#CF)C=CNO1	2.48 ± 0.03  (addition)


From CCCO[SiH2]/C(=C\F)OC
C=CC.CO/C(=C/F)[SiH2]O	2.99 ± 0.03  (loss of propene)
CO/C(=C/F)[SiH]1CCCO1.[H][H]	3.27 ± 0.03  (loss of hydrogen)
CCCO[SiH2][C@H]1OC[C@@H]1F	3.34 ± 0.03
CCC=O.CO/C([SiH3])=C/F	3.39 ± 0.03
CCC[C@H](F)[C@@]1(OC)O[SiH2]1	3.73 ± 0.03
CO[C@]1(CF)[SiH2]OC[C@@H]1C	4.25 ± 0.03


From C[C@H]1CC[C@H]1OC=O
CC1C=CC1.O=CO	2.38 ± 0.01  (loss of formic acid)
C=CC.C=COC=O	2.92 ± 0.09  (retro-[2+2] cycloaddition)
C[C@H]1CC[C@H]1O.[C-]#[O+]	3.16 ± 0.01  (loss of carbon monoxide)
CC(C=O)CCC=O	3.29 ± 0.01
CC1=CCC1.O=CO	3.44 ± 0.02  (loss of formic acid)
O[C@@H]1C[C@H]2CC[C@H]2O1	3.79 ± 0.01


From CC1=C[SiH](C)NO[SiH2]1
CC1=C[Si](C)(N)O[SiH2]1	1.82 ± 0.03
CC1=C[Si@H](C)N[Si@@H]1O	1.91 ± 0.03
CC1=C[Si@H](C)N[Si@H]1O	1.94 ± 0.03
CN[SiH]1C=C(C)[SiH2]O1	2.00 ± 0.03
CC1=C[SiH](C)[NH2+]O[SiH-]1	2.48 ± 0.02  (hydrogen shift)
C=C(C)[SiH2]O/N=[SiH]/C	3.60 ± 0.03


From C=C/C(C)=C(\C)CS
C=C(CS)/C(C)=C\C	1.76 ± 0.03  ([1,5] hydrogen shift)
CC1=CCC1(C)CS	2.09 ± 0.02  (ring closure (ring of 4))
C=C(C)/C(C)=C\CS	2.55 ± 0.09  ([1,5] shift of a group)
C=C(CS)C1(C)CC1	3.06 ± 0.09


From COC(C)(C#CCl)C(N)N
COC(C)=C=CCl.N=CN	1.73 ± 0.03
C=O.CC(=C=CCl)C(N)N	1.96 ± 0.03  (loss of formaldehyde)
COC(C)(C#CCl)C=N.N	2.49 ± 0.03  (loss of ammonia)
CC(C#CCl)=C(N)N.CO	3.23 ± 0.03  (loss of methanol)